Easiest reactions found, calculated (gas phase, no zero-point energy; products apart; closed-shell steps only; machine-learned potential)

CN1CNC(Cl)C1=O

| product | barrier (kcal/mol) | reaction energy (kcal/mol) |
|---|---|---|
| CN1CN=CC1=O.Cl | 27.4 ± 0.6 | 9.4 ± 0.6 |
| C[NH+]1CN=CC1([O-])Cl | 74.0 ± 0.6 | 26.8 ± 0.6 |
| COC1=NCNC1Cl | 80.3 ± 0.6 | 16.3 ± 0.6 |
| C/N=C/NC(Cl)C=O | 84.6 ± 0.6 | 24.7 ± 0.6 |
| CN1CN2[C@@H](Cl)[C@]12O | 109.2 ± 0.6 | 63.6 ± 0.6 |

---

FC(F)(F)c1ccc(C2CCCO2)cc1

| product | barrier (kcal/mol) | reaction energy (kcal/mol) |
|---|---|---|
| OCC/C=C\c1ccc(C(F)(F)F)cc1 | 91.2 ± 1.1 | 8.3 ± 1.1 |

---

CCN(CCS)C1CC1

| product | barrier (kcal/mol) | reaction energy (kcal/mol) |
|---|---|---|
| CCC1SCCN1CC | 44.7 ± 0.6 | -27.8 ± 0.6 |
| C=CS.CCNC1CC1 | 60.6 ± 0.6 | 18.7 ± 0.6 |
| C=CCN(CC)CCS | 66.6 ± 0.6 | -3.8 ± 0.6 |
| CC[NH+](CCS)C1[CH-]C1 | 70.5 ± 0.6 | 67.6 ± 0.6 |
| C=C.SCCNC1CC1 | 70.7 ± 0.6 | 20.5 ± 0.6 |
| C=S.CCN(C)C1CC1 | 73.0 ± 0.6 | 26.7 ± 0.6 |
| C=C(C)N(CC)CCS | 73.6 ± 2.1 | -12.5 ± 0.6 |
| C=CN(CC)C1CC1.S | 76.4 ± 0.6 | 14.8 ± 0.6 |

---

CC(=O)[C@H]1[C@@H]2N[C@@H]21

| product | barrier (kcal/mol) | reaction energy (kcal/mol) |
|---|---|---|
| C/C([O-])=C/C1C=[NH+]1 | 26.9 ± 0.5 | 22.8 ± 0.5 |
| CC(=O)/C=C\C=N | 31.4 ± 0.5 | -42.4 ± 0.5 |
| CC(=O)C1C=NC1 | 53.6 ± 0.5 | -28.5 ± 0.5 |
| C=C(O)[C@H]1[C@@H]2N[C@@H]21 | 72.0 ± 0.5 | 15.2 ± 0.5 |
| C/C(O)=C1/[C@H]2N[C@@H]12 | 74.8 ± 0.6 | 19.3 ± 0.5 |